Reactions found by calculation (gas phase, no zero-point energy; reactants and products apart; machine-learned potential, ±0.6 kcal/mol)

C(#[C:3]C[C:1]#[NH+:2])[CH3:4] → C(=[C:3]1C[C:1]1=[NH2+:2])=[CH2:4] (rearrangement): broken C4–H5; formed C1–C3, N2–H5; barrier 52 kcal/mol; energy change 11 kcal/mol

C[C@H]1CC[Si@H:1]([Br:2])[C@H:3]1[F:4] → C[C@H]1CC[Si@@H:1]([F:4])[C@@H:3]1[Br:2] (rearrangement): broken Si1–Br2, C3–F4; formed Si1–F4, Br2–C3; barrier 32 kcal/mol; energy change -18 kcal/mol

C[C@@H]1[C@H](F)[Si@@H:3](Br)[CH2:2][CH2:1]1 → C[C@H]([C@H](F)[SiH2:3]Br)[CH:1]=[CH2:2] (rearrangement): broken C1–H4, C2–Si3; formed Si3–H4; barrier 73 kcal/mol; energy change 27 kcal/mol

C[C@H]1CC[Si@H:1]([Br:2])[C@H:3]1F → CC1CC[SiH:1]=[C:3]1F.[BrH:2] (loss of hydrogen bromide): broken Si1–Br2, C3–H4; formed Br2–H4; barrier 84 kcal/mol; energy change 80 kcal/mol

C[C@H:1]1C2=C([C@H]2F)[C@:2]1(C)S → C/[CH:1]=C1\C(=[C:2](/C)S)C1F (ring opening): broken C1–C2; barrier 22 kcal/mol; energy change -46 kcal/mol

C=C1CO[CH:1]([OH:2])[N:3]1CCl → C=C(CO[CH:1]=[O:2])[NH:3]CCl (rearrangement): broken C1–N3, O2–H4; formed N3–H4; barrier 47 kcal/mol; energy change -6 kcal/mol

C=C1C[O:1][CH:2]([OH:3])N1CCl → C=C(C[OH:1])N(CCl)[CH:2]=[O:3] (rearrangement): broken O1–C2, O3–H4; formed O1–H4; barrier 48 kcal/mol; energy change -1 kcal/mol

ClC[N:4]1C(=[CH2:1])CO[CH:2]1[OH:3] → ClC/[N:4]=C(/CO[CH:2]=[O:3])[CH3:1] (rearrangement): broken C2–N4, O3–H5; formed C1–H5; barrier 54 kcal/mol; energy change -3 kcal/mol

O[CH:4]1[O:3][CH2:2]C(=[CH2:1])[N:5]1CCl → ClC[N:5]=C1[CH2:1][CH2:2]1.O[CH:4]=[O:3] (loss of formic acid): broken C2–O3, C4–N5; formed C1–C2; barrier 66 kcal/mol; energy change 30 kcal/mol

O[CH:4]1N(CCl)C(=[CH2:1])[CH2:2][O:3]1 → O[C:4](N(CCl)C([CH3:1])=[CH2:2])=[O:3] (rearrangement): broken C2–O3, C4–H5; formed C1–H5; barrier 82 kcal/mol; energy change -21 kcal/mol

CN[C:3](C=O)=[NH:4].C[C:1]1=N[NH:2]C1 → CN[C@H:3](C=O)[NH:4][C@:1]1(C)C[N:2]=N1 (addition): broken N2–H5; formed C1–N4, H5–C3; barrier 36 kcal/mol; energy change -1 kcal/mol

CC([O:3][CH:2](C=[CH2:1])C(N)=O)=[NH:4] → CC(=[O:3])[NH:4][CH2:1]/C=[CH:2]/C(N)=O ([3,3] sigmatropic shift): broken C2–O3; formed C1–N4; barrier 41 kcal/mol; energy change -17 kcal/mol

C=CC(O[C:1](C)=[NH:2])C(=O)[NH2:3] → C=C[C@@H]1O[C@@:1](C)([NH2:2])[NH:3]C1=O (rearrangement): broken N3–H4; formed C1–N3, N2–H4; barrier 54 kcal/mol; energy change -3 kcal/mol

C=CC(OC(C)=[NH:1])[C:2](N)=[O:3] → C=C[C@@H]1OC(C)=[N:1][C@@:2]1(N)[OH:3] (rearrangement): broken N1–H4; formed N1–C2, O3–H4; barrier 57 kcal/mol; energy change 5 kcal/mol

C=CC(C(N)=O)[O:1][C:2](C)=[NH:3] → C=CC(C(N)=O)[OH:1].C[C:2]#[N:3] (fragmentation): broken O1–C2, N3–H4; formed O1–H4; barrier 62 kcal/mol; energy change 8 kcal/mol

C=CC(OC(C)=[NH:1])[C:2](=O)[NH2:3] → C=CC1OC(C)=[N:1][C:2]1=O.[NH3:3] (loss of ammonia): broken N1–H4, C2–N3; formed N1–C2, N3–H4; barrier 62 kcal/mol; energy change 9 kcal/mol

CC(=N)O[CH:2](C=[CH2:1])[C:3](=O)[NH2:4] → CC(=N)O/[CH:2]=C/[CH3:1].O=[C:3]=[NH:4] (loss of isocyanic acid): broken C2–C3, N4–H5; formed C1–H5; barrier 62 kcal/mol; energy change 15 kcal/mol